Lowest calculated barriers found (electronic energies, gas phase; relative to separate molecules; machine-learned potential, ±0.6 kcal/mol)

Start: C=C/C=C/OC.C=N
- COC1C=CCNC1: Ea = 29 kcal/mol, ΔE -30 kcal/mol  ([4+2] cycloaddition)
- C/C=C\C(C=N)OC: Ea = 42 kcal/mol, ΔE -22 kcal/mol  (addition)
- C=C=CC(CN)OC: Ea = 44 kcal/mol, ΔE -7 kcal/mol  (addition)

Start: C=C/C=C/OC.N=CF
- CO[C@H]1C=CC[C@@H](F)N1: Ea = 24 kcal/mol, ΔE -31 kcal/mol  ([4+2] cycloaddition)
- C/C=C\C(OC)C(=N)F: Ea = 43 kcal/mol, ΔE -20 kcal/mol  (addition)